Isomers, calculated energies in eV (gas phase, electronic energies; best shapes found; from a machine-learned potential)

CC1CN(C)NSN1 < C/C(CN(C)N)=N/S < CC(CN(C)N)N=S
0.00, 0.28 ± 0.09, 1.08 ± 0.09

---

C=CC(=C=O)B(C)C < CB(C)C1=CCC1=O < CB(C)[C@@]12C[C@H]1C2=O < CB(C)C1=CC=C1O < CB(C)[C@@]12C=C[C@@H]1O2
0.00, 0.54 ± 0.02, 1.36 ± 0.02, 2.27 ± 0.02, 2.52 ± 0.02

---

N#CC1(Br)CC=NCC1 < [C-]#[N+]CCC(C)(Br)C#N < N=C1[C@@H]2C[C@@]1(Br)CC=N2 < Br[C@@]12[C]N[C@@H](C1)N=CC2 < C=C/N=C\CC(Br)=C=N
0.00, 0.73 ± 0.03, 0.87 ± 0.03, 1.56 ± 0.03, 2.07 ± 0.03

---

C#CC1=C(CCl)C(C)CNC1 < C=C=C1CNCC(C)/C1=C/Cl < C=C=C1CNC[C@@H]2C[C@]12CCl < C#C[C-]1C[NH2+]CC(C)=C1CCl
0.00, 0.12 ± 0.03, 0.38 ± 0.03, 2.01 ± 0.03

---

CC1=CN(C=O)PN1C < C/C(=C/N=C=O)N(C)P < CC1C=NC(=O)CN1P < CC(=O)/N=C\C(C)=N\P < C/C(CN=C=O)=[N+](/C)[PH-] < C=C(/C=N\C=O)N(C)P < C/C(=C/N=C\[O-])[N+](C)=P
0.00, 0.73 ± 0.03, 0.74 ± 0.03, 0.83 ± 0.03, 1.36 ± 0.03, 1.51 ± 0.03, 1.59 ± 0.03

---

CN(N)C(=S)CS/C(Cl)=C\O < CSC(Cl)(C=O)C(=S)N(C)N < CN(N)[C@@]12CS[C@]1(Cl)[C@@H](O)S2 < CN(N)[C@@]1(S)CS[C@]1(Cl)C=O
0.00, 0.01 ± 0.03, 0.25 ± 0.03, 0.56 ± 0.03

---

CCC(=N)C(CC)ON < CC/C(N)=C(/CC)ON < C/C=C(\[NH3+])[C-](CC)ON
0.00, 0.21 ± 0.03, 2.82 ± 0.03

---

NC[C@@]12CO[C@@H](C1)C(=O)C2 < C[C@@H]1OC[C@@H](C=N)CC1=O < CC1OCC(CN)=CC1=O < CCO/C=C(\C=C=O)CN
0.00, 0.11 ± 0.03, 0.13 ± 0.03, 1.09 ± 0.03

---

O=CC(F)N1CCOC1 < O=C/C=N/CCOCF < C=CN(CO)C(F)C=O < O=C/C=N/COCCF < F[C@@H]1O[C@H]1N1CCOC1
0.00, 0.11 ± 0.03, 0.13 ± 0.03, 0.35 ± 0.03, 0.68 ± 0.03

---

O=CC(C=C=CO)CCF < C#C/C(O)=C\C(O)CCF < C#C[C@@H](O)[C@@H]1O[C@H]1CCF < C=C1O[C@H]1[C@@H]1O[C@H]1CCF
0.00, 0.14 ± 0.03, 0.84 ± 0.03, 1.00 ± 0.03